Isomers by computed energy, kcal/mol (electronic energies, gas phase; best shapes found)

| isomer | energy |
|---|---|
| CC(C)C1CCCC1=O | 0.0 |
| CC(C)C1=C(O)CCC1 | 10.6 ± 0.4 |
| CC(C)C1CCC=C1O | 11.8 ± 0.4 |
| CC(C)=CCCCC=O | 20.6 ± 0.4 |
| CCCC(=C=O)C(C)C | 22.5 ± 0.4 |
| CC(C)CCCC=C=O | 23.6 ± 0.4 |
| C=CCC(C=O)C(C)C | 24.9 ± 0.4 |
| C=CC/C(O)=C/C(C)C | 29.1 ± 0.4 |
| C=CC/C(O)=C\C(C)C | 29.9 ± 0.4 |
| C=CC(C(=C)O)C(C)C | 30.6 ± 0.4 |

| isomer | energy |
|---|---|
| NC[C@@H]1CC[C@@H]2CC(=O)O[C@]12O | 0.0 |
| NC[C@@H]1CC[C@H](CC(=O)O)C1=O | 4.3 ± 0.8 |
| NCCCCC1CC(=O)OC1=O | 6.2 ± 0.8 |
| NCCCCC(=C=O)CC(=O)O | 32.2 ± 0.8 |
| C=CC(CC(=O)O)/C(O)=C/CN | 38.3 ± 0.8 |

| isomer | energy |
|---|---|
| C[C@@H]1O[Si@@H](N)N(CF)[C@@H]1C | 0.0 |
| C[C@@H]1O[SiH2]N[C@@]1(C)NCF | 35.1 ± 0.7 |
| C/C(=N\CF)C(C)O[SiH2]N | 38.4 ± 0.7 |
| C/C(NCF)=C(/C)O[SiH2]N | 38.5 ± 0.7 |

| isomer | energy |
|---|---|
| CC(C)[C@@H]1CC[C@H](C#N)C1=O | 0.0 |
| CC(C)C1CCC(C#N)=C1O | 2.9 ± 0.8 |
| CC(C)C(C=O)C/C=C\C#N | 19.7 ± 0.8 |
| CC(C)CCCC(=C=O)C#N | 21.3 ± 0.8 |
| C=CC(C#N)/C(O)=C\C(C)C | 31.1 ± 0.8 |
| C=CC(C(=O)C=C=N)C(C)C | 38.1 ± 0.8 |
| CC(C)[C@@H]1CC[C@@]2(C=N2)C1=O | 39.0 ± 0.8 |

| isomer | energy |
|---|---|
| O=C(Cl)CCCCS | 0.0 |
| SC1(Cl)CCCCO1 | 6.6 ± 0.6 |
| SC1(CCl)CCCO1 | 8.2 ± 0.6 |
| OCCCCC(=S)Cl | 18.0 ± 0.6 |
| OCCC/C=C(/S)Cl | 24.0 ± 0.6 |

| isomer | energy |
|---|---|
| C=CN1C(=N)CC/C1=C\OC | 0.0 |
| C=CN(C#N)/C(=C/OC)CC | 16.0 ± 0.8 |
| CC[C-]1C(OC)CC=[N+]1C#N | 40.5 ± 0.8 |